Calculated start, saddle point and product (gas phase, electronic energies; ±0.03 eV)

BrC1C=C2SCN=C21 → C=N[C@]12C(=S)[C@H]1[C@@H]2Br ([3,3] sigmatropic shift)

12
reactant, positions in Å
Br 2.6 0.6 -1.7
C 1.7 0.1 -0.0
C 1.1 1.2 0.8
C -0.2 0.7 0.6
S -1.9 0.7 0.8
C -1.9 -0.9 -0.3
N -0.6 -1.2 -0.6
C 0.2 -0.4 -0.2
H 2.4 -0.6 0.5
H 1.5 2.1 1.3
H -2.5 -0.6 -1.1
H -2.4 -1.7 0.3

12
transition state, 1.48 eV above the reactant
Br 2.6 0.4 -1.4
C 1.6 0.1 0.2
C 1.0 1.3 0.9
C -0.3 0.7 1.0
S -1.8 1.1 1.6
C -1.7 -1.2 -0.9
N -0.6 -0.7 -1.0
C 0.1 -0.2 0.0
H 2.2 -0.7 0.8
H 1.4 2.2 1.1
H -2.3 -1.3 -1.8
H -2.1 -1.6 0.0

12
product, +1.23 eV relative to the reactant
Br 2.7 0.1 -1.2
C 1.6 -0.1 0.3
C 0.9 1.1 0.8
C -0.3 0.4 1.3
S -1.7 0.7 2.1
C -1.7 -0.8 -1.1
N -0.5 -0.4 -1.1
C 0.2 -0.2 0.1
H 2.1 -0.7 1.0
H 1.0 2.1 0.4
H -2.2 -1.0 -2.0
H -2.2 -1.1 -0.1

Changing bonds at start, saddle and product (Å; atoms numbered as listed): S5–C6 1.90, 3.42, 3.55; C3–C8 2.04, 1.93, 1.66


CC#[O+].FC(F)(F)CCBr → CC(=O)F.F[C+](F)CCBr (halogen transfer)

17
reactant, positions in Å
C 1.8 -0.9 -0.3
C 2.4 0.4 -0.7
Br 4.0 0.1 -1.8
C 0.5 -0.8 0.5
F -0.0 -1.9 0.8
F -0.4 -0.1 -0.2
F 0.7 -0.0 1.6
H 1.5 -1.5 -1.2
H 2.4 -1.6 0.3
H 2.8 0.9 0.2
H 1.8 1.0 -1.2
C -3.0 1.1 0.0
C -2.8 -0.1 0.9
O -2.7 -0.9 1.5
H -4.0 1.4 0.2
H -2.3 1.9 0.4
H -2.8 0.8 -1.0

17
transition state, 0.98 eV above the reactant
C 1.6 -1.1 -0.1
C 2.1 0.2 -0.5
Br 3.7 0.0 -1.6
C 0.6 -1.1 0.9
F -0.1 -2.2 1.1
F -0.7 -0.1 -0.1
F 0.6 -0.4 1.9
H 1.3 -1.7 -1.0
H 2.4 -1.7 0.4
H 2.5 0.8 0.4
H 1.4 0.8 -1.0
C -2.6 1.4 -0.4
C -2.2 0.2 0.4
O -2.6 -0.5 1.2
H -3.7 1.6 -0.2
H -2.0 2.2 -0.1
H -2.5 1.2 -1.5

17
product, +0.89 eV relative to the reactant
C 1.7 -1.1 0.1
C 2.4 0.2 0.0
Br 3.8 0.0 -1.2
C 0.6 -1.2 1.1
F -0.3 -2.1 1.1
F -0.8 0.2 -0.4
F 0.5 -0.4 2.0
H 1.3 -1.5 -0.9
H 2.3 -1.9 0.5
H 2.8 0.5 1.0
H 1.7 1.0 -0.3
C -2.9 1.2 -0.9
C -2.1 0.4 0.1
O -2.3 -0.1 1.1
H -3.9 1.3 -0.5
H -2.4 2.2 -1.0
H -2.8 0.8 -1.9

Changing bonds at start, saddle and product (Å; atoms numbered as listed): C4–F6 1.38, 1.94, 2.41; F6–C13 2.64, 1.56, 1.42


FC(F)CC(Br)C(F)(F)F → Br.FC(F)/C=C/C(F)(F)F (loss of hydrogen bromide)

14
reactant, positions in Å
C 0.6 -0.2 0.4
C -0.6 0.1 -0.5
Br -0.0 -0.0 -2.4
C 1.7 0.9 0.3
F 2.6 0.6 1.2
F 1.2 2.1 0.6
C -1.7 -0.8 -0.3
F -2.8 -0.6 -1.1
F -2.2 -0.7 1.0
F -1.4 -2.1 -0.4
H 1.0 -1.1 0.2
H 0.2 -0.2 1.4
H -1.0 1.1 -0.4
H 2.1 0.9 -0.7

14
transition state, 2.94 eV above the reactant
C 0.6 -0.2 0.4
C -0.6 0.2 -0.3
Br 0.5 -1.0 -2.5
C 1.6 0.9 0.6
F 2.8 0.3 1.0
F 1.2 1.7 1.6
C -1.9 -0.6 -0.2
F -2.7 -0.5 -1.2
F -2.6 -0.0 0.9
F -1.7 -1.8 0.1
H 0.9 -0.8 -0.7
H 0.5 -0.9 1.1
H -0.7 1.1 -0.9
H 1.8 1.5 -0.3

14
product, +0.85 eV relative to the reactant
C 0.2 -0.0 0.7
C -0.8 0.3 0.0
Br 1.3 -0.7 -3.1
C 1.5 0.7 0.6
F 2.5 -0.2 0.2
F 2.0 1.2 1.7
C -2.1 -0.4 0.2
F -2.5 -0.9 -1.0
F -3.1 0.4 0.6
F -2.1 -1.4 1.0
H 2.1 -0.9 -2.0
H 0.2 -0.8 1.5
H -0.8 1.1 -0.7
H 1.5 1.5 -0.2

Changing bonds at start, saddle and product (Å; atoms numbered as listed): C1–H11 1.09, 1.28, 3.39; C2–Br3 1.94, 2.73, 3.92; Br3–H11 3.00, 1.86, 1.42